Easiest reactions found, calculated (gas phase, electronic energies; relative to separate molecules; products apart, ions in contact; from a machine-learned potential)

reaction, barrier, reaction energy (kcal/mol)
CC(=O)[S+]=C=NCOc1ccccc1 >> CC(=O)/[S+]=C/N=C\Oc1ccccc1  54.1 ± 1.0  -11.0 ± 1.0
C1[C@H]2O[C@@H]12.CC=C=NCCl >> C[C@H]1/C(=N/CCl)O[C@@H]2C[C@@H]21  44.3 ± 2.2  -91.4 ± 0.7
N=C=C=CCN.SSC/N=C/Br >> N=C=C[C@H](CN)[C@H](Br)/N=C/SS  36.0 ± 0.8  -40.5 ± 0.8
CC(N)(S)CC(=O)C#N >> CC([NH3+])([S-])CC(=O)C#N  32.8 ± 0.6  19.9 ± 0.6
CC(N)(S)CC(=O)C#N >> C=C(O)C#N.CC(=N)S  37.7 ± 0.6  23.3 ± 0.6
CC(N)(S)CC(=O)C#N >> C=C(N)CC(=O)C#N.S  51.2 ± 0.7  19.5 ± 0.6
CC(N)(S)CC(=O)C#N >> CC1(N)CC(=O)C(=N)S1  61.4 ± 0.7  -8.3 ± 0.6
CC(N)(S)CC(=O)C#N >> CC1(N)CC([O-])=C=[NH+]S1  64.4 ± 0.7  41.1 ± 0.7
CC(N)(S)CC(=O)C#N >> CC1(S)CC(=O)C(=N)N1  66.8 ± 0.6  -11.8 ± 0.6
CC(N)(S)CC(=O)C#N >> CC(N)(S)/C=C(\O)C#N  76.8 ± 0.6  3.3 ± 0.6
CC(=O)C(C)CC(C)=S >> CC1=C(C)OC(C)(S)C1  34.4 ± 0.7  1.6 ± 0.6
CC(=O)C(C)CC(C)=S >> CC1=C[C@H](C)[C@](C)(O)S1  35.0 ± 0.6  -4.3 ± 0.7
CC(=O)C(C)CC(C)=S >> C=C1C[C@H](C)[C@](C)(O)S1  38.9 ± 0.7  -2.6 ± 0.6
CC(=O)C(C)CC(C)=S >> C=C(C)S.C=CC(C)=O  51.3 ± 0.6  29.8 ± 0.6
CC(=O)C(C)CC(C)=S >> C=C(S)CC(C)C(C)=O  61.5 ± 0.7  5.6 ± 0.6
CC(=O)C(C)CC(C)=S >> C[C@H]1C[C@@](C)(S)CC1=O  66.7 ± 0.7  -10.4 ± 0.7
CC(=O)C(C)CC(C)=S >> C=C(S)CC(C)C(=C)O  67.8 ± 0.6  17.7 ± 0.6
CC(=O)C(C)CC(C)=S >> C=C(O)C(C)CC(C)=S  71.7 ± 0.7  13.6 ± 0.6
C=C(C)OPC.N#C/C(F)=C\S >> CPOC(C)(C)C(F)(C#N)C=S  16.5 ± 0.8  -20.3 ± 0.8
C#CC1=NC(C)B(C)C1 >> C#CC(=C/BC)/N=C/C  46.8 ± 0.6  18.9 ± 0.6
C#CC1=NC(C)B(C)C1 >> C#CC1CB(C)C(C)=N1  58.0 ± 0.6  0.0 ± 0.6
C#CC1=NC(C)B(C)C1 >> C#CC1=[NH+]C2C[B-]2(C)C1  63.0 ± 0.6  23.9 ± 0.6
C#CC1=NC(C)B(C)C1 >> C=C=C1CB(C)C2CN12  89.1 ± 0.6  17.0 ± 0.6
NCN[C@H]1N[C@@]1(N)F >> F.N=C(N)/C=N/CN  20.1 ± 0.6  -14.3 ± 0.6
NCN[C@H]1N[C@@]1(N)F >> N=C(F)C(N)NCN  51.1 ± 0.6  -15.1 ± 0.6
NCN[C@H]1N[C@@]1(N)F >> C=N[C@H]1N[C@@]1(N)F.N  51.9 ± 0.6  14.3 ± 0.6
C1[SiH2]S1.C=CC(Br)CS >> C=C[C@H](Br)[C@@H](S)[SiH2]CS  53.8 ± 0.6  -12.1 ± 0.6
C1[SiH2]S1.C=CC(Br)CS >> SC[C@H](Br)CC[Si@@H]1CS1  72.2 ± 0.7  -33.1 ± 0.6
CCN(N)C(C)/C=N/C >> C/C=C/NC.CCN=N  47.8 ± 0.6  17.4 ± 0.6
CCN(N)C(C)/C=N/C >> C=C/C=N/C.CCNN  70.0 ± 0.6  18.9 ± 0.6
CNC(O)C(C)(C)S >> CC(C)(S)C=O.CN  35.6 ± 0.6  14.9 ± 0.6
CNC(O)C(C)(C)S >> C/N=C/C(C)(C)S.O  63.2 ± 0.6  11.1 ± 0.6
CNC(O)C(C)(C)S >> CNC(S)C(C)(C)O  66.3 ± 0.6  2.0 ± 0.6
CNC(O)C(C)(C)S >> CC(C)S.CNC=O  74.0 ± 0.6  1.4 ± 0.6
CNC(O)C(C)(C)S >> C/N=C/O.CC(C)S  97.9 ± 0.6  13.0 ± 0.6
CC[C@H](O)[C@@H](N)ON >> CCC(O)C=N.[NH3+][O-]  36.9 ± 0.6  42.8 ± 0.6
CC[C@H](O)[C@@H](N)ON >> CCC(O)C=[NH2+].N[O-]  61.5 ± 2.1  53.6 ± 2.1